[N-]=[N+]=CN with 8 partners: lowest computed barriers found (gas phase, electronic energies; reactants and products apart)

| partner | products | barrier (kcal/mol) | reaction energy (kcal/mol) |
|---|---|---|---|
| hydroxyborane | BO.N=CN=N | 24 ± 1 | -3 ± 1 |
| pyrrole | N[C@@H]1N=N[C@@H]2C=CN[C@H]12 | 17 ± 1 | -21 ± 1 |
| formic acid | C=N.N#N.O=CO | -3 ± 1 | -51 ± 1 |
| phenol | N[C@@H]1N=N[C@@H]2C=CC=C(O)[C@H]12 | 18 ± 1 | -14 ± 1 |
| dimethylamine | CN(C)N/N=C\N | 41 ± 2 | -15 ± 1 |
| aniline | NC1=CC=C[C@@H]2N=N[C@H](N)[C@H]12 | 19 ± 1 | -13 ± 1 |
| phosphoric acid | C=N.N#N.O=P(O)(O)O | -6 ± 1 | -51 ± 1 |
| water | N=CN=N.O | 29 ± 1 | -3 ± 1 |